Isomers by computed energy, kcal/mol (gas phase, electronic energies; best shapes found; from a machine-learned potential, ±1 kcal/mol)

isomer,energy
O=C(O)C(=O)C(=O)c1ccc(Cl)cc1,0.0
O=C1OC2(C=CC(Cl)=CC2)C(=O)C1=O,35.0
O=C1C(=O)[C@]2(O)O[C@@H]3C=C1[C@H]2C=C3Cl,64.8